Isomers, calculated energies in eV (gas phase, no zero-point energy; best shapes found; ±0.03 eV)

NCC(=O)CCC(=O)CC(=O)O < NCC(=O)CCC(=O)C=C(O)O < NCC1=CCC(O)(CC(=O)O)O1 < NCC1=CCC(=O)CC(O)(O)O1
0.00, 0.19, 0.28, 0.86

CCC1=N[C@H](C)[C@H]1O[SiH2]F < C/C=N/C(=C/O[SiH3])C(C)F < C[C@@H](F)C1=N[C@H](C)[C@H]1O[SiH3] < C/C(F)=C1\N[C@H](C)[C@H]1O[SiH3]
0.00, 2.25, 2.46, 2.69